Calculated relative energies of isomers, kcal/mol (gas phase, no zero-point energy; best shapes found)

| isomer | energy |
|---|---|
| CC1(C)CCC(N)(O)C1=O | 0.0 |
| CC1(C)COCC(N)C1=O | 14.4 ± 0.7 |
| CC(=N)C(=O)C(C)(C)CO | 22.3 ± 0.7 |
| C=C(N)C(=O)C(C)(C)CO | 24.3 ± 0.7 |
| CC(C)(CO)C1(O)CC1=N | 56.8 ± 0.7 |

| isomer | energy |
|---|---|
| C=c1cnsc1=C(O)O | 0.0 |
| O=C(O)C#CC/C=N\S | 23.0 ± 2.1 |
| CC(C#CC(=O)O)N=S | 39.5 ± 2.1 |
| OC(O)=C=C1CC1N=S | 78.2 ± 2.1 |

| isomer | energy |
|---|---|
| C=C(P=C=CC)C(C)=N | 0.0 |
| C=C(N)C(=C)P=C=CC | 3.6 ± 0.6 |
| C=C1P(C#CC)C1(C)N | 12.8 ± 0.6 |
| C#CC(C)(N)P=C=CC | 24.6 ± 0.6 |

| isomer | energy |
|---|---|
| C[C@@H]1O[C@@H](F)/C(=C\S)S1 | 0.0 |
| C=CS/C(=C/S)C(O)F | 14.9 ± 0.6 |
| C/C=[S+]\C(=C\[S-])C(O)F | 31.2 ± 0.7 |

| isomer | energy |
|---|---|
| CC1=C(N)[C@@H](C)[C@@H](O)C1=O | 0.0 |
| C[C@@H]1C(=N)[C@@H](C)[C@@H](O)C1=O | 11.9 ± 0.7 |
| C/C=C(\O)C(=O)/C(C)=C/N | 18.2 ± 0.7 |
| CC1=C(O)C(O)C(C)=C1N | 21.1 ± 0.7 |
| CC/C(N)=C(/C)C(=O)C=O | 21.5 ± 0.7 |
| CC(=C=O)[C@H](N)[C@@H](C)C=O | 34.2 ± 0.7 |
| CC(=C=O)/C(N)=C(/C)CO | 38.3 ± 0.7 |

| isomer | energy |
|---|---|
| C=C1CN=C(CBr)[C@@H](C)[C@@H]1C | 0.0 |
| C=C1CN/C(=C/Br)[C@@H](C)[C@@H]1C | 7.2 ± 0.8 |
| CC1=C(CBr)N2C[C@]2(C)[C@H]1C | 11.0 ± 0.8 |
| C=C/C(CBr)=N\C/C(C)=C\C | 21.6 ± 0.8 |